Calculated reactions (gas phase, no zero-point energy; products apart; closed-shell steps only; machine-learned potential)

C=CC/C([O:1][NH:2][CH3:3])=[C:4](/C)Cl → C=CCC(=[O:1])[CH:4](C)Cl.[NH:2]=[CH2:3] (fragmentation): broken O1–N2, C3–H5; formed C4–H5; activation energy 24 ± 1 kcal/mol, energy change -30 ± 1 kcal/mol

CNO/C([CH2:3][CH:2]=[CH2:1])=[C:4](\C)Cl → CNOC(=[CH2:3])[CH:4](C)Cl.[CH:1]#[CH:2] (loss of acetylene): broken C1–H5, C2–C3; formed C4–H5; activation energy 71 ± 1 kcal/mol, energy change 39 ± 1 kcal/mol


C[CH:1](ONCCN)[CH2:2][Cl:3] → C[C:1](ONCCN)=[CH2:2].[ClH:3] (loss of hydrogen chloride): broken C1–H4, C2–Cl3; formed Cl3–H4; activation energy 64 ± 1 kcal/mol, energy change 14 ± 1 kcal/mol

CC(CCl)ON[CH2:1][CH2:2][NH2:3] → CC(CCl)ON[CH:1]=[CH2:2].[NH3:3] (loss of ammonia): broken C1–H4, C2–N3; formed N3–H4; activation energy 70 ± 1 kcal/mol, energy change 13 ± 1 kcal/mol

CC(CCl)[O:1][NH:2][CH2:3]CN → CC(CCl)[OH:1].NC[CH:3]=[NH:2] (fragmentation): broken O1–N2, N2–H4, C3–H5; formed O1–H4, N2–H5; activation energy 73 ± 1 kcal/mol, energy change -22 ± 1 kcal/mol


CC[C:1](C)(C#[C:2]F)[CH2:3][NH2:4] → CC[C:1](C)=C=[CH:2]F.[CH2:3]=[NH:4] (fragmentation): broken C1–C3, N4–H5; formed C2–H5; activation energy 44 ± 1 kcal/mol, energy change 7 ± 1 kcal/mol

C[C:3](C#[C:4]F)(CN)[CH2:2][CH3:1] → C[C:3](=C=[CH:4]F)CN.[CH2:1]=[CH2:2] (loss of ethylene): broken C1–H5, C2–C3; formed C4–H5; activation energy 52 ± 1 kcal/mol, energy change 11 ± 1 kcal/mol

CCC(C)([C:1]#[C:2]F)[CH2:3]N → CC[C@]1(C)/[C:1](=[CH:2]\F)[C@H:3]1N (rearrangement): broken C3–H4; formed C1–C3, C2–H4; activation energy 57 ± 1 kcal/mol, energy change -13 ± 1 kcal/mol

CC(CN)([CH2:1]C)[C:2]#[C:3]F → C[C@@]1(CN)[C@H:1](C)/[C:2]1=[CH:3]/F (rearrangement): broken C1–H4; formed C1–C2, C3–H4; activation energy 75 ± 2 kcal/mol, energy change -12 ± 1 kcal/mol

CC[C:1](C)(C#CF)[CH2:2][NH2:3] → CC[CH:1](C)C#CF.[CH2:2]=[NH:3] (fragmentation): broken C1–C2, N3–H4; formed C1–H4; activation energy 101 ± 1 kcal/mol, energy change 23 ± 1 kcal/mol